Isomers by computed energy, kcal/mol (gas phase, electronic energies; best shapes found; from a machine-learned potential, ±0.6 kcal/mol)

| isomer | energy |
|---|---|
| CC=[N+]=C=C([O-])OCSN | 0 |
| CC1N=C=C(OCSN)O1 | 22 |
| C/C=[O+]\[C-](C#N)OCSN | 34 |

---

| isomer | energy |
|---|---|
| CCC(C=O)C(C)=S | 0 |
| C=C(S)C(C=O)CC | 4 |
| C=C1S[C@@H](O)[C@@H]1CC | 6 |
| C=C(S)/C(=C/O)CC | 10 |
| CC[C@@H]1C(=S)C[C@H]1O | 12 |

---

| isomer | energy |
|---|---|
| N=C(N)CSCF | 0 |
| N/C(CS)=N\CF | 0 |
| [NH-]/C([NH3+])=C/SCF | 44 |
| [NH-]/C([NH3+])=C\SCF | 46 |

---

| isomer | energy |
|---|---|
| Nc1ccnc([SiH3])n1 | 0 |
| N=c1ccnc([SiH3])[nH]1 | 11 |
| N=c1cc[nH]c([SiH3])n1 | 16 |
| [NH2+]=c1ccn([SiH2-])cn1 | 19 |
| N=C1CC=NC([SiH3])=N1 | 30 |
| NC1=NC(=[SiH2])NC=C1 | 34 |
| NC1=CCN=C2[SiH2]N12 | 42 |

---

| isomer | energy |
|---|---|
| CC(C)=NC(=O)S | 0 |
| CC(C)(O)N=C=S | 0 |
| CC(C)=NC(O)=S | 3 |
| CC1(C)N=C(O)S1 | 9 |
| C=C(C)/N=C(/O)S | 12 |

---

| isomer | energy |
|---|---|
| B/C=C/CCC(=O)N=C=O | 0 |
| B[C@@H]1C(=O)N=C2CC[C@@H]1O2 | 30 |
| O=C1N=C2CC[C@H]3[C@@H]1[BH2-][O+]23 | 36 |